Lowest calculated barriers found (electronic energies, gas phase; relative to separate molecules; products apart, ions in contact; closed-shell steps only)

Start: C=C(CF)[C-]1C2O[S+]12.CC1N=CCS1

| product | barrier (kcal/mol) | reaction energy (kcal/mol) |
|---|---|---|
| C[C@H]1SC[C@@H]2CC(CF)=C3SO[C@H]3N21 | 25.4 ± 1.0 | -26.6 ± 1.0 |
| CC1=N[C@H]([C@@](C)(CF)[C-]2C3O[S+]23)CS1 | 28.4 ± 1.0 | -32.0 ± 1.0 |
| CC1=N[C@H](C[C@@H](CF)[C-]2C3O[S+]23)CS1 | 28.8 ± 1.0 | -30.9 ± 1.0 |
| C[C@H]1SC=CN1[C@@](C)(CF)[C-]1C2O[S+]12 | 35.1 ± 1.0 | -11.1 ± 1.0 |
| CC1SCCN1C/C(=C\F)[C-]1C2O[S+]12 | 46.4 ± 1.0 | -10.7 ± 1.0 |

Start: C[SiH2]C(N=O)C1=CN1

| product | barrier (kcal/mol) | reaction energy (kcal/mol) |
|---|---|---|
| C[SiH2][NH+]1C=C1/C=N/[O-] | 18.2 ± 0.6 | -11.8 ± 0.6 |
| C[SiH2]/C(=N\O)C1=CN1 | 51.0 ± 0.6 | -17.4 ± 0.6 |

Start: CC1O/C(=C/N)C1=O

| product | barrier (kcal/mol) | reaction energy (kcal/mol) |
|---|---|---|
| CC1OC(C=N)=C1O | 23.6 ± 0.6 | +15.4 ± 0.6 |

Start: C1O[SiH2]1.C=CC(C)SP

| product | barrier (kcal/mol) | reaction energy (kcal/mol) |
|---|---|---|
| C[C@H](CC[Si@@H]1CO1)SP | 30.6 ± 0.7 | -31.9 ± 0.6 |
| C[C@H](SP)[C@@H]1CCO[SiH2]1 | 31.0 ± 0.8 | -60.6 ± 0.6 |
| C[C@H](CC[Si@H]1CO1)SP | 37.4 ± 0.7 | -32.4 ± 0.6 |
| CO[SiH2]/C=C\C(C)SP | 48.6 ± 0.7 | -44.3 ± 0.6 |
| C=CC(C)([SiH2]OC)SP | 49.2 ± 0.6 | -42.3 ± 0.6 |

Start: CC1=CCN1OC(=O)C#CCl

| product | barrier (kcal/mol) | reaction energy (kcal/mol) |
|---|---|---|
| C=C/C(C)=N/OC(=O)C#CCl | 21.8 ± 0.8 | -21.1 ± 0.8 |
| CC1=NCC1OC(=O)C#CCl | 27.7 ± 0.8 | -40.0 ± 0.8 |
| C=C1[C@H]2CN1O[C@]2(O)C#CCl | 65.0 ± 0.8 | +17.6 ± 0.8 |

Start: CC(=O)OC/[O+]=C\Br

| product | barrier (kcal/mol) | reaction energy (kcal/mol) |
|---|---|---|
| CC1=[O+]C(Br)OCO1 | 4.2 ± 0.6 | -12.2 ± 0.6 |
| BrC1OCO1.CC#[O+] | 33.4 ± 0.6 | +24.1 ± 0.6 |

Start: C=C=C1SC[BH-]1[O+]1C(=C)C1(C)Cl

| product | barrier (kcal/mol) | reaction energy (kcal/mol) |
|---|---|---|
| C#CC(C)(Cl)O[BH-]1C[SH+]C1=C=C | 24.2 ± 1.0 | +0.7 ± 0.9 |

Start: N/C(=C\F)SS.NC1(NO)CC1

| product | barrier (kcal/mol) | reaction energy (kcal/mol) |
|---|---|---|
| N=C(CF)SN(O)C1(N)CC1.S | 44.4 ± 0.8 | +3.9 ± 0.8 |

Start: CC(=O)C[C+](C)C1C=CCC1

| product | barrier (kcal/mol) | reaction energy (kcal/mol) |
|---|---|---|
| C=C(CC(C)=[OH+])C1C=CCC1 | 4.2 ± 0.4 | -7.2 ± 0.4 |

Start: CC1=C(C)C(C)(C)SC1

| product | barrier (kcal/mol) | reaction energy (kcal/mol) |
|---|---|---|
| C=C(C)/C(C)=C(/C)CS | 67.9 ± 2.1 | +23.0 ± 0.6 |
| CC(C)=C(C)C1(C)CS1 | 73.3 ± 2.1 | +18.5 ± 0.6 |
| C.Cc1csc(C)c1C | 74.8 ± 0.6 | +0.8 ± 0.6 |

Start: CC1=NC1(C)F.S=C/C=C\Cl

| product | barrier (kcal/mol) | reaction energy (kcal/mol) |
|---|---|---|
| C[C@@]1(F)N2[C@H](Cl)C=CS[C@@]21C | 23.9 ± 0.8 | -33.2 ± 0.8 |
| C=C1N([C@H](Cl)CC=S)[C@]1(C)F | 38.5 ± 0.8 | -6.7 ± 0.8 |
| C[C@H]1N(SC=C=CCl)[C@]1(C)F | 44.3 ± 0.8 | +6.3 ± 0.8 |
| CC1=N[C@]1(F)C[C@H](Cl)/C=C\S | 51.1 ± 0.8 | -21.1 ± 0.8 |
| C[C@H]1N([C@@H](Cl)C=C=S)[C@]1(C)F | 51.8 ± 0.8 | -16.0 ± 0.8 |
| CC1=NC1(F)CS/C=C\CCl | 53.0 ± 2.2 | -16.3 ± 0.8 |

Start: CBC(=C=C=CC)CN

| product | barrier (kcal/mol) | reaction energy (kcal/mol) |
|---|---|---|
| C=N.CBC#C/C=C\C | 43.2 ± 0.6 | +8.7 ± 0.6 |
| C/[BH-]=C1\C#CC(C)[NH2+]C1 | 49.1 ± 0.7 | +43.4 ± 0.7 |